Isomers, calculated energies in kJ/mol (gas phase, electronic energies; best shapes found; ±3 kJ/mol)

| isomer | energy |
|---|---|
| CC(O)(O)C(=O)CCBr | 0 |
| CC(Br)C(=O)C(C)(O)O | 2 |
| C/C(Br)=C(/O)C(C)(O)O | 46 |
| C[C@@H](Br)[C@]1(O)O[C@@]1(C)O | 61 |

| isomer | energy |
|---|---|
| CC1(C)CC(C)(ON)CO1 | 0 |
| CC(C)=CC(C)(CO)ON | 54 |
| CC(C)[C@@H]1OC[C@]1(C)ON | 86 |